Computed reactions and their energies (gas phase, electronic energies; reactants and products apart; machine-learned potential, ±0.7 kcal/mol)

**C[Si](C)(C)/C=C/C=O.Cl**
1. C[Si](C)(C)C(Cl)/C=C\O; reaction energy -9.4 kcal/mol  (addition)
2. C[Si](C)(C)/C=C/C(O)Cl; reaction energy -7.8 kcal/mol  (addition)
3. C[Si](C)(C)C(Cl)/C=C/O; reaction energy -8.1 kcal/mol  (addition)
4. C.C[Si](C)(Cl)/C=C/C=O; reaction energy -28.6 kcal/mol
5. C[Si](C)(C)C(Cl)CC=O; reaction energy -14.8 kcal/mol  (addition)
6. C[Si](C)(C)CC(Cl)C=O; reaction energy -15.3 kcal/mol  (addition)
7. C[Si](C)(C)C/C=C\OCl; reaction energy 34.9 kcal/mol  (addition)

* * *

**C#N.O=C/C=C\c1ccco1**
1. O=C[C@@H]1C=C2OC=C[C@H]2C=N1; reaction energy -0.8 kcal/mol  ([4+2] cycloaddition)
2. N#CC(C=O)/C=C1\CC=CO1; reaction energy -5.6 kcal/mol  (addition)
3. N#CC1(/C=C\C=O)C=CCO1; reaction energy 3.5 kcal/mol  (addition)
4. C=NC(C=C=O)c1ccco1; reaction energy 4.4 kcal/mol  (addition)
5. N=CC1C=COC1=C=CC=O; reaction energy 24.7 kcal/mol  (addition)

* * *

**C#N.C[Si](C)(C)/C=C/C=O**
1. C=NC(C=C=O)[Si](C)(C)C; reaction energy 0.8 kcal/mol  (addition)
2. C[Si](C)(C)C/C=C/OC#N; reaction energy -0.7 kcal/mol  (addition)

* * *

**C#N.O=C/C=C/c1ccc(C(F)(F)F)cc1**
1. O=C[C@@H]1C=C2C=CC(C(F)(F)F)=C[C@@H]2C=N1; reaction energy 7.8 kcal/mol  ([4+2] cycloaddition)
2. N=CC(C=C=O)c1ccc(C(F)(F)F)cc1; reaction energy -2.2 kcal/mol  (addition)

* * *

**C#N.CN(C)/C=C\C=O**
1. CN(C)C(C#N)CC=O; reaction energy -20.9 kcal/mol  (addition)
2. C=NC(C=C=O)N(C)C; reaction energy 2.9 kcal/mol  (addition)
3. CN(C)C=C=COC=N; reaction energy 16.1 kcal/mol  (addition)
4. C=NC(=O)/C=C\N(C)C; reaction energy -12.3 kcal/mol  (addition)

* * *

**C#N.CC(=O)N/C=C/C=O**
1. CC(=O)/N=C\C(C=N)C=O; reaction energy 6.6 kcal/mol  (addition)
2. CC(=O)NC=C=COC=N; reaction energy 19.3 kcal/mol  (addition)
3. C=NC(C=O)/C=N\C(C)=O; reaction energy 15.4 kcal/mol  (addition)
4. CC(=O)NCC(C#N)C=O; reaction energy -19.7 kcal/mol  (addition)